Isomers, calculated energies in eV (electronic energies, gas phase; best shapes found; machine-learned potential)

CC(CCO)C(=O)O  0.00
CC1CCOC1(O)O  0.28 ± 0.01
CC(CC=O)C(O)O  0.73 ± 0.01
CC(CCO)=C(O)O  0.98 ± 0.01
C[C@@H]1[C@@H](CO)C1(O)O  1.63 ± 0.01

---

NC(C(=O)F)C(=O)Cl  0.00
N/C=C(\Cl)OC(=O)F  0.57 ± 0.02
N=C[C@@]1(Cl)O[C@@]1(O)F  1.72 ± 0.02

---

COC(=O)CC1CC(O)=CC1=O  0.00
C=C1CC(CC(=O)OC)C(=O)O1  0.00
C#CCC(CC(=O)OC)C(=O)O  1.05 ± 0.02
C#CCC(/C=C(/O)OC)C(=O)O  2.28 ± 0.02
C#CCC1C=C(OC)OC1(O)O  2.42 ± 0.02
CO[C@@]1(O)C=C=C[C@H](C(=O)O)C1  2.55 ± 0.02

---

O=C1/C(=C/F)[SiH2]CC1O  0.00
O=C1C=C(F)OC1C[SiH3]  0.17 ± 0.03
OC1C[SiH2]OC1=C=CF  0.45 ± 0.03
O[C@@H]1C[SiH2]O[C@H]1C#CF  1.20 ± 0.03
O=C(C#CF)C(O)C[SiH3]  2.54 ± 0.03
O/C(C#CF)=C(/O)C[SiH3]  2.79 ± 0.03

---

CS(=O)(=O)CC(N=O)C(=O)O  0.00
CS(=O)CC(C(=O)O)[N+](=O)[O-]  0.83 ± 0.03
CS(=O)CC(ON=O)C(=O)O  0.86 ± 0.03
CS(=O)C/C(C(=O)O)=[N+](\[O-])O  0.99 ± 0.04
O=C(O)C1CS(=O)CON1O  1.22 ± 0.03

---

CC(=N)C(=N)OC(N)O  0.00
CC(=N)C(=O)NOCN  1.41 ± 0.03
CC(=N)/C(=[NH+]/[O-])OCN  2.15 ± 0.03